Easiest reactions found, calculated (gas phase, electronic energies; products apart; machine-learned potential)

From OC/C=C\OCc1cccs1

| product | barrier (kcal/mol) | reaction energy (kcal/mol) | kind |
|---|---|---|---|
| C=C1SC=C[C@@H]1[C@@H](C=O)CO | 36.5 ± 0.8 | -0.6 ± 0.8 | [3,3] sigmatropic shift |
| C=COCc1cccs1.C=O | 72.4 ± 0.8 | +18.2 ± 0.8 | loss of formaldehyde |
| C=CCO.O=Cc1cccs1 | 78.2 ± 2.1 | +2.3 ± 0.8 |  |

---

From COC1(C)N=CC1=N

| product | barrier (kcal/mol) | reaction energy (kcal/mol) | kind |
|---|---|---|---|
| CO/C(C)=N/C=C=N | 35.1 ± 0.6 | -5.1 ± 0.6 | ring opening |
| C=O.CC1=NCC1=N | 49.9 ± 0.6 | +11.7 ± 0.6 | loss of formaldehyde |
| [C-]#[N+]C(C)(C=N)OC | 72.5 ± 0.7 | -0.1 ± 0.6 |  |
| C=C1N=CC1=N.CO | 77.3 ± 0.6 | +24.6 ± 0.6 | loss of methanol |
| COC(C)/N=C\C#N | 82.6 ± 0.6 | -16.1 ± 0.6 |  |

---

From C=C=C(N)S[SiH2]CN

| product | barrier (kcal/mol) | reaction energy (kcal/mol) | kind |
|---|---|---|---|
| C=C([SiH2]CN)C(N)=S | 18.6 ± 0.6 | -18.5 ± 0.6 | [1,3] shift of a group |
| C=C=C=N.NC[SiH2]S | 54.0 ± 0.6 | +26.4 ± 0.6 |  |
| C#CC(N)=S.NC[SiH3] | 57.5 ± 0.6 | +32.2 ± 0.6 |  |

---

From C=COCc1ccc(C(F)(F)F)cc1

| product | barrier (kcal/mol) | reaction energy (kcal/mol) | kind |
|---|---|---|---|
| C=C1C=CC(C(F)(F)F)=CC1CC=O | 41.5 ± 1.0 | +11.1 ± 1.0 | [3,3] sigmatropic shift |

---

From CC1=CC(=S)C(C)(O)C1

| product | barrier (kcal/mol) | reaction energy (kcal/mol) | kind |
|---|---|---|---|
| C=C(C)/C=C1/SC1(C)O | 52.5 ± 0.7 | +29.3 ± 0.6 | [1,5] shift of a group |
| CC1=CC(C)(O)C(S)=C1 | 59.2 ± 0.7 | +10.7 ± 0.6 |  |
| CC(=O)CC(C)C=C=S | 83.0 ± 2.1 | +20.7 ± 0.6 |  |
| CC(=O)C(=S)C=C(C)C | 89.6 ± 0.6 | +14.0 ± 0.6 |  |

---

From C=C(P)CC#COC

| product | barrier (kcal/mol) | reaction energy (kcal/mol) | kind |
|---|---|---|---|
| C=C([PH-])CC=C=[O+]C | 39.5 ± 2.1 | +31.4 ± 2.1 | [1,4] hydrogen shift |
| COC1=C2CC2(P)C1 | 55.6 ± 2.1 | +23.5 ± 0.6 |  |
| C#CP.C=C=COC | 64.4 ± 0.6 | +27.4 ± 0.6 |  |
| COC1=CC=C(P)C1 | 66.0 ± 0.6 | -48.3 ± 0.6 |  |
| COC#CCC(C)=P | 67.2 ± 0.6 | -2.9 ± 0.6 | [1,3] hydrogen shift |